[1,5] hydrogen shift: 9 computed examples (gas phase, no zero-point energy; closed-shell steps only; from a machine-learned potential)

(barrier, reaction energy; kcal/mol)
- C=C1CC(/N=N/C=S)=C1O → C=C1C/C(=N/NC=S)C1=O: 3.8 ± 0.7, -19.4 ± 0.7
- CC1=C(CN)C=CC1C → CC1=C(C)C(CN)=CC1: 29.8 ± 0.6, -2.4 ± 0.6
- CC(C)C(=C=N)C(N)=O → CC(C)/C(C#N)=C(\N)O: 32.3 ± 0.6, -7.1 ± 0.6
- CC(C)C(=C=N)C(N)=O → CC(C)/C(C#N)=C(/[NH3+])[O-]: 42.9 ± 0.6, 10.1 ± 0.6
- OC[N+]#CCCl → [OH2+]CN=C=CCl: 45.3 ± 0.4, 37.1 ± 0.4
- C=NC(=C=CC)CCN → CC=C=C(CC=[NH2+])[N-]C: 56.5 ± 2.1, 51.9 ± 2.1
- O=NC1=C(F)CNC1 → O/N=C1/CNC=C1F: 62.8 ± 0.6, -17.8 ± 0.6
- CC(F)=C=C=C1CCCS1 → CC(F)C#CC1=CCCS1: 63.2 ± 0.7, -6.2 ± 0.7
- C=C1OC=C(C#CC)C1(O)F → C=C=C=C1COC(=C)C1(O)F: 78.0 ± 0.8, 17.9 ± 0.8